Calculated reaction energies (gas phase, no zero-point energy; relative to the pair in contact; products in contact; machine-learned potential, ±2 kJ/mol)

reaction, reaction energy (kJ/mol)
CC#CC=C=O.C[S-]>>CC#CC#C[O-].CS  -15
CC#CC=C=O.C[S-]>>C/[C-]=C(\C=C=O)SC  +73
C=[O+]C.O=C=CCCl>>C=O.C[O+]=C=CCCl  +58
C=C=O.O=[N+]=O>>O=NOCC#[O+]  -142
C=C=O.O=[N+]=O>>C#CO[N+](=O)O  +235
CN(C)/C=C/CC#N.[NH4+]>>C[N+](C)=CCCC#N.N  -18